Calculated relative energies of isomers, kJ/mol (gas phase, no zero-point energy; best shapes found; machine-learned potential, ±3 kJ/mol)

| isomer | energy |
|---|---|
| CC(=O)OC(=O)NC=N | 0 |
| CC(=O)C1NOC(=O)N1 | 151 |
| C/C(O)=C1/NOC(=O)N1 | 190 |
| C=C(O)C1NOC(=O)N1 | 194 |
| CC(=O)C(N=C=O)NO | 199 |
| CC(=O)C1N=C(O)ON1 | 204 |
| CC(=O)C1[N-]OC(=O)[NH2+]1 | 356 |

| isomer | energy |
|---|---|
| CCCN(Cl)C(=O)C(C)C | 0 |
| CC(C)C1(O)CCCN1Cl | 21 |
| CC(C)C(=O)CCCNCl | 40 |
| CCCN(Cl)C(O)=C(C)C | 92 |

| isomer | energy |
|---|---|
| NC(F)CC(=O)CF | 0 |
| NC(F)/C=C(/F)CO | 52 |
| N[C@@H](F)C[C@]1(F)CO1 | 65 |

| isomer | energy |
|---|---|
| CCC(CF)CC=O | 0 |
| CC(CF)CCC=O | 1 |
| CC(CF)C/C=C/O | 34 |

| isomer | energy |
|---|---|
| CCN(C)[SiH](O)C/C=N/C | 0 |
| CCN(C)/C(C[SiH2]O)=N\C | 93 |
| CCN(C)C1C[SiH2]ON1C | 269 |

| isomer | energy |
|---|---|
| CN=C=NC1(C)CC1 | 0 |
| CC/C(C)=N/C1=NC1 | 44 |
| CC1(/N=C2/CN2)CC1 | 107 |